Calculated reactions and barriers (gas phase, no zero-point energy; reactants and products apart; closed-shell steps only; machine-learned potential)

CCCC(=[S:1])[N:2]1[CH:3]=[N:4]1>>CCC/C([SH:1])=[N:2]/[C:3]#[N:4]
broken N2–N4, C3–H5; formed S1–H5
barrier 5.2 ± 2.1 kcal/mol, ΔE -65.1 ± 0.6 kcal/mol

CCCC(=[S:1])[N:2]1C=[N:3]1>>CCCc1[s:1][n:3]c[n:2]1
broken N2–N3; formed S1–N3
barrier 8.5 ± 2.1 kcal/mol, ΔE -83.1 ± 0.6 kcal/mol

CC[CH2:1][C:2](=S)[N:3]1C=[N:4]1>>C1=[N:3][NH:4]1.CC[CH:1]=[C:2]=S
broken C1–H5, C2–N3; formed N4–H5
barrier 54.6 ± 0.6 kcal/mol, ΔE 29.4 ± 0.6 kcal/mol

C1NC[C:2]([OH:1])([F:3])N1>>C1NC[C:2](=[O:1])N1.[FH:3]
broken O1–H4, C2–F3; formed F3–H4
barrier 23.6 ± 0.5 kcal/mol, ΔE -2.7 ± 0.5 kcal/mol

F[C:2]1([OH:1])CNC[NH:3]1>>F[C:2](CNC[NH2:3])=[O:1]
broken O1–H4, C2–N3; formed N3–H4
barrier 35.3 ± 0.5 kcal/mol, ΔE -1.9 ± 0.5 kcal/mol

O[C:1]1([F:2])NCN[CH2:3]1>>O[C:1]1=[CH:3]NCN1.[FH:2]
broken C1–F2, C3–H4; formed F2–H4
barrier 44.5 ± 0.5 kcal/mol, ΔE 25.3 ± 0.5 kcal/mol

OC1(F)C[NH:1][CH2:2][NH:3]1>>OC(F)(C[NH2:1])[N:3]=[CH2:2]
broken N1–C2, N3–H4; formed N1–H4
barrier 57.1 ± 0.5 kcal/mol, ΔE 9.2 ± 0.5 kcal/mol

F[C:2]1([OH:1])CNC[NH:3]1>>F[C:2]1=[N:3]CNC1.[OH2:1]
broken O1–C2, N3–H4; formed O1–H4
barrier 60.2 ± 0.5 kcal/mol, ΔE 15.3 ± 0.5 kcal/mol

CC(=C(N)[NH2:3])[NH:2][S:1]C>>CC(C(N)=[NH:3])=[NH:2].C[SH:1]
broken S1–N2, N3–H4; formed S1–H4
barrier 22.9 ± 0.6 kcal/mol, ΔE -4.3 ± 0.6 kcal/mol

CC([NH:3][S:2][CH3:1])=[C:4](N)N>>CC(=[NH:3])[CH:4](N)N.[CH2:1]=[S:2]
broken C1–H5, S2–N3; formed C4–H5
barrier 36.4 ± 0.6 kcal/mol, ΔE 18.7 ± 0.6 kcal/mol

CSNC(C)=C([NH2:1])[NH2:2]>>CSN/C(C)=C(\[NH3+:1])[NH-:2]
broken N2–H3; formed N1–H3
barrier 52.9 ± 0.6 kcal/mol, ΔE 39.0 ± 0.6 kcal/mol

C/[CH:3]=[N:4]/NC=N.CS/[CH:1]=C(\Cl)[NH2:2]>>CS[C@@H:1](C(Cl)=[NH:2])[C@H:3](C)[NH:4]NC=N
broken N2–H5; formed C1–C3, H5–N4
barrier 21.1 ± 0.8 kcal/mol, ΔE -20.5 ± 0.8 kcal/mol

C/C=N/[NH:3]C=[NH:4].CS/[CH:1]=[C:2](/N)Cl>>C/C=N/[N:3]=C\[NH:4][C@@H:1](SC)[C@@H:2](N)Cl
broken N3–H5; formed C1–N4, C2–H5
barrier 39.6 ± 0.8 kcal/mol, ΔE -26.2 ± 0.8 kcal/mol

C/[CH:3]=N/[NH:4]C=N.CS/[CH:1]=[C:2](/N)Cl>>CS[C@@H:1]([C@@H:2](N)Cl)[C@@H:3](C)/N=[N:4]/C=N
broken N4–H5; formed C1–C3, C2–H5
barrier 39.7 ± 0.8 kcal/mol, ΔE -14.2 ± 0.8 kcal/mol

C/C=N/N[CH:3]=[NH:4].CS/[CH:1]=C(\Cl)[NH2:2]>>C/C=N/N[CH2:3][NH:4][CH:1](SC)C(Cl)=[NH:2]
broken N2–H5; formed C1–N4, H5–C3
barrier 43.3 ± 0.9 kcal/mol, ΔE -10.7 ± 0.8 kcal/mol

C/C=N/[NH:3]C=[NH:4].CS/[CH:1]=[C:2](/N)Cl>>C/C=N/[N:3]=C\[NH:4][C:2](N)(Cl)[CH2:1]SC
broken N3–H5; formed C1–H5, C2–N4
barrier 47.0 ± 0.8 kcal/mol, ΔE -20.7 ± 0.9 kcal/mol

CO[C:1]#C[O:2][C:3]1(C=[NH:4])CO1>>CO[C:1](=C=[O:2])[NH:4]/C=[C:3]1\CO1
broken O2–C3; formed C1–N4
barrier 29.3 ± 0.8 kcal/mol, ΔE -18.1 ± 0.7 kcal/mol

CO[C:1]#C[O:2][C:3]1(C=N)[CH2:4][O:5]1>>CO[C:1](=C=[O:2])[CH2:4][C:3](C=N)=[O:5]
broken O2–C3, C4–O5; formed C1–C4
barrier 36.8 ± 0.7 kcal/mol, ΔE -63.4 ± 0.7 kcal/mol

CO[C:1]#C[O:2][C:3]1(C=N)[CH2:4][O:5]1>>CO[C:1](=C=[O:2])[O:5][C:3](C=N)=[CH2:4]
broken O2–C3, C4–O5; formed C1–O5
barrier 48.9 ± 0.7 kcal/mol, ΔE -41.6 ± 0.7 kcal/mol

CO[C:1]#C[O:2][C:3]1([CH:4]=N)CO1>>CO[CH:1]=C=[O:2].N=[C:4]=[C:3]1CO1
broken O2–C3, C4–H5; formed C1–H5
barrier 60.8 ± 0.7 kcal/mol, ΔE 14.3 ± 0.7 kcal/mol

CC[C@@:1]1([F:2])O[C@H](C)[C@H:3]1C>>CC[C:1]1=[C:3](C)C(C)O1.[FH:2]
broken C1–F2, C3–H4; formed F2–H4
barrier 53.8 ± 0.6 kcal/mol, ΔE 25.0 ± 0.6 kcal/mol

CC[C@@:1]1(F)[O:2][C@H:3](C)[C@H:4]1C>>C/[CH:3]=[CH:4]/C.CC[C:1](F)=[O:2]
broken C1–C4, O2–C3
barrier 57.1 ± 0.6 kcal/mol, ΔE 0.1 ± 0.6 kcal/mol

CC[C@@:1]1(F)[O:2][C@H:3](C)[C@H:4]1C>>CC/[C:1](F)=[CH:4]\C.C[CH:3]=[O:2]
broken C1–O2, C3–C4
barrier 64.6 ± 0.6 kcal/mol, ΔE 18.4 ± 0.6 kcal/mol

CC1([SH:1])CC[CH:3]=[CH:2]C1>>C[C@@]12CC[C@@H:3]([S:1]1)[CH2:2]C2
broken S1–H4; formed S1–C3, C2–H4
barrier 59.2 ± 2.1 kcal/mol, ΔE -10.7 ± 0.6 kcal/mol

CC1([SH:1])CC[CH:3]=[CH:2]C1>>C[C@]12CC[CH2:3][C@H:2](C1)[S:1]2
broken S1–H4; formed S1–C2, C3–H4
barrier 60.0 ± 2.1 kcal/mol, ΔE 2.1 ± 0.6 kcal/mol

C[C:1]1([SH:2])CC[CH:4]=C[CH2:3]1>>C[C:1](CC[CH2:4]C=[CH2:3])=[S:2]
broken C1–C3, S2–H5; formed C4–H5
barrier 60.6 ± 0.6 kcal/mol, ΔE 19.4 ± 0.6 kcal/mol

C[C:1]1([SH:2])CCC=C[CH2:3]1>>C[C:1](CC/C=C\[CH3:3])=[S:2]
broken C1–C3, S2–H4; formed C3–H4
barrier 77.7 ± 0.6 kcal/mol, ΔE 18.8 ± 0.6 kcal/mol

C1=CC[C:2]([CH3:1])([SH:3])CC1>>C1=CC[C:2](=[S:3])CC1.[CH4:1]
broken C1–C2, S3–H4; formed C1–H4
barrier 89.0 ± 2.1 kcal/mol, ΔE 18.0 ± 0.6 kcal/mol

C[C:1]1([SH:2])CC=CC[CH2:3]1>>C[C:1](C/C=C\C[CH3:3])=[S:2]
broken C1–C3, S2–H4; formed C3–H4
barrier 104.6 ± 0.7 kcal/mol, ΔE 18.7 ± 0.6 kcal/mol

COC(=O)N[BH2:1].N=c1o[cH:2][n:3]o1>>COC(=O)N[BH:1][N:3]1OC(=N)O[CH2:2]1
broken B1–H4; formed B1–N3, H4–C2
barrier 24.7 ± 0.8 kcal/mol, ΔE -35.6 ± 0.8 kcal/mol

B[NH:1]C(OC)=[O:2].c1no[c:4](=[NH:3])o1>>B/[N:1]=C(\OC)[O:2][C:4]1([NH2:3])OC=NO1
broken N1–H5; formed O2–C4, H5–N3
barrier 30.0 ± 0.9 kcal/mol, ΔE 15.1 ± 0.8 kcal/mol

COC(=O)N[BH2:1].N=c1o[cH:2][n:3]o1>>COC(=O)N[BH:1][CH:2]1OC(=N)O[NH:3]1
broken B1–H4; formed B1–C2, H4–N3
barrier 42.6 ± 0.8 kcal/mol, ΔE -15.6 ± 0.8 kcal/mol

BN[C:1](OC)=[O:2].c1noc(=[NH:3])o1>>BN[C:1](OC)([OH:2])/[N:3]=c1\ocno1
broken N3–H4; formed C1–N3, O2–H4
barrier 48.7 ± 0.9 kcal/mol, ΔE 9.9 ± 0.8 kcal/mol

C=C=NO[N:1]([F:2])[CH2:3]C>>C=C=NO/[N:1]=[CH:3]/C.[FH:2]
broken N1–F2, C3–H4; formed F2–H4
barrier 41.3 ± 0.6 kcal/mol, ΔE -32.1 ± 0.6 kcal/mol

F[C:4]1=C([OH:3])OC1.NCO[N:1]=[S:2]>>NCO[NH:1][S:2][C:4]1(F)COC1=[O:3]
broken O3–H5; formed N1–H5, S2–C4
barrier -2.3 ± 0.8 kcal/mol, ΔE -55.8 ± 0.8 kcal/mol

CN(N)C(N)=[C:3]=C=[C:2](S)[BH2:1]>>CN(N)/C(N)=[C:3](\C#[C:2]S)[BH2:1]
broken B1–C2; formed B1–C3
barrier 21.9 ± 0.7 kcal/mol, ΔE -11.1 ± 0.7 kcal/mol

CN(C(N)=C=C=C(S)[BH2:1])[NH2:2]>>CN1C(N)=C=C=C(S)[BH2-:1][NH2+:2]1
formed B1–N2
barrier 22.2 ± 0.7 kcal/mol, ΔE 3.7 ± 0.7 kcal/mol

CN(N)C(=C=C=[C:2]([BH2:1])[SH:3])[NH2:4]>>CN(N)C(C#C[CH:2]1[BH2-:1][SH+:3]1)=[NH:4]
broken N4–H5; formed B1–S3, C2–H5
barrier 44.9 ± 0.7 kcal/mol, ΔE -5.6 ± 0.7 kcal/mol

BC(S)=C=C=C([NH2:1])[N:2](C)N>>[BH2-]=C(S)C#CC(=[NH:1])[NH+:2](C)N
broken N1–H3; formed N2–H3
barrier 48.4 ± 0.7 kcal/mol, ΔE 22.6 ± 0.7 kcal/mol

CN(N)C(N)=[C:3]=C=C([BH2:1])[SH:2]>>C/[N+](N)=C(\N)[CH:3]=C=C1[BH2-:1][S:2]1
broken S2–H4; formed B1–S2, C3–H4
barrier 52.6 ± 0.7 kcal/mol, ΔE -12.7 ± 0.7 kcal/mol

CCC1([SH:1])CO[C:2]1=C=O>>CC[C@]1([S-:1])CO[C@@H:2]1C#[O+]
broken S1–H3; formed C2–H3
barrier 37.2 ± 0.7 kcal/mol, ΔE 23.9 ± 2.1 kcal/mol

CCC1([SH:1])CO[C:2]1=C=[O:3]>>CC[C@]12CO[C@@:2]1([C][OH:3])[S:1]2
broken S1–H4; formed S1–C2, O3–H4
barrier 42.0 ± 0.6 kcal/mol, ΔE 33.1 ± 0.7 kcal/mol

CC[C:1]1([SH:2])COC1=[C:3]=O>>CC[C:1]1=C([C:3](=O)[SH:2])OC1
broken C1–S2; formed S2–C3
barrier 42.6 ± 0.6 kcal/mol, ΔE -22.4 ± 0.6 kcal/mol

CC[C:1]1([SH:2])C(=C=O)O[CH2:3]1>>CC[C:1](C(=C=O)O[CH3:3])=[S:2]
broken C1–C3, S2–H4; formed C3–H4
barrier 71.3 ± 0.7 kcal/mol, ΔE -16.9 ± 0.6 kcal/mol

C[CH2:1][C:2]1([SH:3])COC1=C=O>>C[CH3:1].O=C=C1OC[C:2]1=[S:3]
broken C1–C2, S3–H4; formed C1–H4
barrier 79.8 ± 0.7 kcal/mol, ΔE 14.3 ± 0.6 kcal/mol